Calculated reaction path (gas phase, no zero-point energy; ±0.6 kcal/mol)

C/C=C(C)/C(C)=N/CC → C.C=NC(=C)/C(C)=C/C (loss of methane)

24
reactant, positions in Å
C 0.5 -0.2 3.5
C -0.1 -0.1 2.2
C 0.5 -0.3 1.0
C 1.9 -0.7 0.8
C -0.3 -0.1 -0.3
C -1.7 0.3 -0.2
N 0.3 -0.4 -1.3
C -0.4 -0.3 -2.6
C -0.1 1.1 -3.2
H 0.3 0.7 4.1
H 0.0 -1.0 4.1
H 1.6 -0.4 3.5
H -1.2 0.2 2.2
H 2.4 -0.8 1.8
H 2.0 -1.7 0.3
H 2.4 0.0 0.2
H -1.8 1.3 0.4
H -2.4 -0.4 0.4
H -2.2 0.5 -1.1
H 0.1 -1.0 -3.3
H -1.4 -0.5 -2.6
H -0.5 1.1 -4.2
H -0.6 1.8 -2.6
H 0.9 1.3 -3.2

24
transition state, 78.5 kcal/mol above the reactant
C 0.7 -0.1 3.5
C 0.0 -0.2 2.2
C 0.6 -0.4 1.0
C 2.0 -0.7 0.8
C -0.3 -0.4 -0.2
C -1.5 0.4 -0.3
N 0.3 -0.9 -1.3
C -0.4 -0.8 -2.4
C -0.8 1.4 -2.8
H 0.4 0.8 4.0
H 0.3 -0.9 4.2
H 1.8 -0.2 3.5
H -1.1 -0.1 2.2
H 2.6 -0.7 1.7
H 2.2 -1.6 0.3
H 2.5 0.1 0.1
H -1.7 1.0 0.5
H -2.3 -0.1 -0.8
H -1.2 0.9 -1.5
H 0.1 -1.0 -3.4
H -1.5 -1.0 -2.4
H -1.2 1.0 -3.8
H -1.4 2.3 -2.6
H 0.2 1.6 -2.8

24
product, 23.5 kcal/mol relative to the reactant
C 0.5 -0.7 3.6
C -0.2 -0.6 2.3
C 0.4 -0.4 1.1
C 1.8 -0.3 0.8
C -0.5 -0.3 -0.1
C -1.6 0.5 -0.1
N -0.0 -0.9 -1.2
C -0.8 -1.7 -1.8
C -0.1 2.2 -3.4
H 0.2 0.1 4.3
H 0.2 -1.6 4.1
H 1.6 -0.6 3.5
H -1.3 -0.7 2.3
H 2.4 -0.3 1.8
H 2.2 -1.1 0.2
H 2.1 0.6 0.3
H -1.9 1.1 0.7
H -2.2 0.6 -1.0
H 0.0 1.5 -2.5
H -0.5 -2.2 -2.8
H -1.8 -1.9 -1.5
H -0.5 1.6 -4.2
H -0.7 3.0 -3.2
H 0.9 2.5 -3.7

Changing bonds at start, saddle and product (Å; atoms numbered as listed): C6–H19 1.08, 1.33, 3.04; C8–C9 1.52, 2.29, 4.23; C9–H19 2.97, 1.44, 1.09